Calculated relative energies of isomers, kcal/mol (gas phase, electronic energies; best shapes found; ±0.6 kcal/mol)

N=C1CO/C(=C\N)C1  0
CO/C(=C\N)CC#N  1
COC1=CC=NC1N  1
CO[C@@H]1[C@H](N)[C@@H]1C#N  14
CO/C(=C\[NH-])CC#[NH+]  62

---

C=CC(=S)/N=C(\S)CC  0
C=C/C(S)=N/C(=S)CC  1
CCC(=S)/N=C1\SC1C  8